[1,3] shift of a group, calculated (gas phase, electronic energies; closed-shell steps only; from a machine-learned potential)

(barrier, reaction energy; eV)
- C=C=C(ON)SN → C=C(N)C(=O)SN: 1.28 ± 0.09, -3.49 ± 0.02
- C=C1NC1(COCC)OC → CCOCC1(OC)CC1=N: 1.29 ± 0.09, 0.01 ± 0.03
- CSSSC(=O)OCO → CSSOC(=S)OCO: 2.24 ± 0.03, 1.35 ± 0.03
- C=C(OC=C(C)C)OCC → CCOC(=O)CC=C(C)C: 2.66 ± 0.02, -1.48 ± 0.02
- NCN(N)C(N)=C=O → NCC(=O)/C(N)=N\N: 2.82 ± 0.09, -1.20 ± 0.02
- CSC(C)N(C)CCO → CC([S-])[N+](C)(C)CCO: 3.03 ± 0.03, 1.08 ± 0.03